Calculated start, saddle point and product (electronic energies, gas phase; ±0.03 eV)

COC1CN=N[B-]1(Cl)C(N)=[OH+] → COC1CN=[NH+][B-]1(Cl)C(=N)O

Reactant (Å):
C -2.06 1.23 -0.84
O -0.89 0.45 -0.72
C -0.45 0.30 0.65
C 0.21 1.57 1.19
N 1.69 1.35 1.24
N 2.01 0.16 1.03
B 0.78 -0.74 0.75
C 1.18 -1.59 -0.55
N 0.42 -1.76 -1.59
O 2.36 -2.15 -0.61
Cl 0.63 -1.98 2.12
H -1.89 2.25 -0.46
H -2.88 0.78 -0.28
H -2.32 1.28 -1.89
H -1.32 0.01 1.25
H 0.03 2.45 0.57
H -0.09 1.80 2.21
H 0.72 -2.29 -2.39
H -0.43 -1.19 -1.60
H 2.85 -1.87 0.18

Transition state (Å), 2.62 eV above it:
C -2.15 1.28 -0.70
O -1.01 0.44 -0.62
C -0.56 0.25 0.73
C 0.21 1.47 1.25
N 1.67 1.22 1.05
N 1.91 0.02 0.81
B 0.60 -0.85 0.76
C 0.91 -1.61 -0.61
N 0.54 -1.74 -1.82
O 2.27 -2.06 -0.73
Cl 0.58 -2.03 2.17
H -1.94 2.28 -0.31
H -2.98 0.84 -0.14
H -2.42 1.36 -1.75
H -1.42 0.02 1.36
H -0.03 2.40 0.73
H 0.07 1.63 2.32
H 1.88 -2.06 -1.88
H -0.40 -1.46 -2.08
H 2.82 -1.35 -0.30

Product (Å), at 0.13 eV:
C -1.96 1.50 -0.87
O -0.82 0.66 -0.80
C -0.51 0.26 0.53
C 0.22 1.39 1.27
N 1.67 1.19 1.09
N 1.86 0.03 0.71
B 0.59 -0.91 0.52
C 0.83 -1.81 -0.78
N 0.01 -2.23 -1.65
O 2.14 -2.17 -0.90
Cl 0.55 -1.91 2.08
H -1.82 2.44 -0.33
H -2.84 0.99 -0.46
H -2.13 1.72 -1.92
H -1.42 -0.02 1.07
H -0.01 2.39 0.93
H 0.08 1.35 2.35
H 2.20 -2.72 -1.69
H -0.91 -1.85 -1.47
H 2.84 -0.24 0.56

Bond lengths, start to saddle to product (Å; atoms in order): N9–H18 1.01, 1.38, 2.24; O10–H20 0.97, 0.99, 2.52; N6–H20 2.35, 1.98, 1.02; O10–H18 2.42, 1.21, 0.97


C/N=C(\CN)CCF → CN/C(=C\CF)CN ([1,3] hydrogen shift)

Reactant (Å):
C 1.11 -1.54 1.76
N 0.96 -1.20 0.35
C 0.13 -0.32 -0.05
C -0.82 0.49 0.82
N -2.18 0.40 0.29
C 0.09 -0.04 -1.53
C 0.91 1.20 -1.84
F 0.86 1.45 -3.21
H 0.51 -2.42 1.98
H 0.85 -0.75 2.46
H 2.15 -1.81 1.93
H -0.74 0.19 1.86
H -0.52 1.54 0.76
H -2.54 -0.54 0.42
H -2.80 1.02 0.81
H -0.93 0.12 -1.86
H 0.52 -0.89 -2.05
H 0.53 2.08 -1.33
H 1.96 1.05 -1.57

Transition state (Å), 2.80 eV above it:
C 1.37 -1.45 1.30
N 0.70 -1.07 0.06
C -0.19 -0.11 -0.07
C -1.06 0.41 1.03
N -2.45 0.34 0.59
C -0.16 0.28 -1.47
C 0.98 1.17 -1.86
F 1.64 0.70 -3.01
H 0.95 -2.39 1.67
H 1.29 -0.69 2.07
H 2.42 -1.61 1.08
H -0.86 -0.13 1.96
H -0.82 1.46 1.19
H -2.74 -0.63 0.51
H -3.06 0.77 1.27
H -1.11 0.52 -1.94
H 0.75 -0.94 -1.22
H 0.66 2.18 -2.11
H 1.73 1.22 -1.07

Product (Å), at 0.05 eV:
C 1.55 -0.66 1.60
N 1.05 -0.68 0.24
C -0.13 -0.03 -0.09
C -1.24 -0.21 0.92
N -2.52 0.26 0.41
C -0.29 0.63 -1.25
C 0.83 0.86 -2.19
F 1.25 -0.33 -2.81
H 0.85 -1.16 2.27
H 1.72 0.35 1.98
H 2.49 -1.20 1.64
H -1.24 -1.26 1.23
H -0.99 0.38 1.81
H -2.84 -0.35 -0.32
H -3.21 0.23 1.15
H -1.27 1.02 -1.49
H 1.77 -0.59 -0.46
H 0.55 1.55 -2.98
H 1.71 1.25 -1.68

Bond lengths, start to saddle to product (Å; atoms in order): C6–H17 1.09, 1.54, 2.53; N2–H17 2.46, 1.28, 1.01